Lowest calculated barriers found (electronic energies, gas phase; reactants and products apart; closed-shell steps only; machine-learned potential)

reaction, barrier, reaction energy (kcal/mol)
C=C=C(P)Cl.CC(N)CNS -> CC(N)C[NH+](S)C/[C-]=C(/P)Cl | 40.5 ± 0.8 | 29.8 ± 0.8
CB1[C@H]2O[C@@]12C.CC(=N)BO -> CB(CC(=N)BO)[C@H]1O[C@@H]1C | 26.5 ± 0.8 | -48.0 ± 0.8
CB1[C@H]2O[C@@]12C.CC(=N)BO -> CB(C)C1(C)OC1[BH-](O)C#[NH+] | 36.5 ± 0.8 | -21.9 ± 0.8
CB1[C@H]2O[C@@]12C.CC(=N)BO -> C[BH-](/[NH+]=C(/C)BO)C1(C)[C]O1 | 63.1 ± 0.8 | -9.7 ± 0.8
CN(C)C(/C=N/N)=C(\O)NS -> CN(C)C(=C/NN)/C(O)=N/S | 11.6 ± 0.8 | -2.4 ± 0.8
CN(C)C(/C=N/N)=C(\O)NS -> CN(C)/C(=C\N=N)C(=N)O.S | 41.1 ± 2.2 | 9.3 ± 0.8
CN(C)C(/C=N/N)=C(\O)NS -> CN(C)C(/C=N/N)=C(\[O-])[NH2+]S | 46.0 ± 0.8 | 19.2 ± 0.8
CN(C)C(/C=N/N)=C(\O)NS -> CN(C)C(=C=O)/C=N/N.NS | 54.2 ± 0.8 | 29.4 ± 0.8
CN(C)C(/C=N/N)=C(\O)NS -> C.C/N=C(/C=N/N)C(=O)NS | 67.6 ± 0.8 | -5.3 ± 0.8
CN(C)C(/C=N/N)=C(\O)NS -> CN(C)C(=C=NS)/C=N/N.O | 79.5 ± 0.8 | 29.5 ± 0.8
CC1=NC(C#N)=CCC1=O -> CC1=[N+]=C(C#N)CC=C1[O-] | 43.9 ± 0.7 | 35.8 ± 2.1
CC1=NC(C#N)=CCC1=O -> CC1N=C(C#N)C=CC1=O | 44.2 ± 0.7 | 2.4 ± 0.7
CC1=NC(C#N)=CCC1=O -> Cc1nc(C#N)ccc1O | 55.6 ± 0.7 | -21.4 ± 0.7
CC1=NC(C#N)=CCC1=O -> C=C1NC(C#N)=CCC1=O | 69.9 ± 0.8 | 2.6 ± 0.7
CC1=NC(C#N)=CCC1=O -> C[C@]12N=C(C#N)[C@@H]3C[C@@]31O2 | 78.6 ± 0.7 | 69.2 ± 0.7
CC1=NC(C#N)=CCC1=O -> [C-]#[N+]C1(C)N=C=CCC1=O | 125.7 ± 2.2 | 64.5 ± 0.7
C=C1SC(C)SC=C1Br -> C=CS/C=C(/Br)C(C)=S | 52.7 ± 0.7 | 17.9 ± 0.6
C=C1SC(C)SC=C1Br -> C=C=C(Br)C=S.CC=S | 57.5 ± 0.7 | 56.6 ± 0.7
C=C1SC(C)SC=C1Br -> C=CSC(=C)C(Br)C=S | 62.3 ± 0.6 | 26.6 ± 0.7
C=C1SC(C)SC=C1Br -> C[C@H]1SC2=C(Br)[C@@H](C2)S1 | 67.2 ± 0.6 | 45.6 ± 0.6
C=NC=C=NN.C[C@H]1CS[C@@H]1Br -> C[C@@H]1[C@@H](Br)S[C@@H]1C/N=C\C=N\N | 41.6 ± 2.2 | -40.7 ± 0.8
C=NC=C=NN.C[C@H]1CS[C@@H]1Br -> C/N=C\C(C[C@H]1CS[C@@H]1Br)=N/N | 52.6 ± 0.9 | -37.3 ± 0.8
C=NC=C=NN.C[C@H]1CS[C@@H]1Br -> C/N=C\C(C[C@H]1CS[C@@H]1Br)=N\N | 54.9 ± 0.9 | -35.7 ± 0.8
C=NC=C=NN.C[C@H]1CS[C@@H]1Br -> C[C@H]1CSC/N=C\C(=N\N)[C@@H]1Br | 57.3 ± 2.2 | -51.0 ± 0.8